Calculated relative energies of isomers, kcal/mol (electronic energies, gas phase; best shapes found; machine-learned potential, ±0.3 kcal/mol)

isomer,energy
C=C1CC/C(=C/C)C1,0.0
C#CC/C(=C\C)CC,29.6
C#C[C@H]1[C@H](C)[C@H]1CC,33.3
C/C=C(/CC)C1C=C1,49.2